[R]C(C)(O)C#N (loss of methane): computed barriers for 22 substituents R (gas phase, no zero-point energy; products apart; closed-shell steps only; lowest routes found; from a machine-learned potential)

R = fluoro: CC(O)(F)C#N → C.N#CC(=O)F

| R | barrier (kcal/mol) | reaction energy (kcal/mol) |
|---|---|---|
| hydroxy | 86.5 ± 0.4 | +3.1 ± 0.4 |
| 4-aminophenyl | 90.8 ± 0.8 | +7.5 ± 0.8 |
| phenoxy | 91.1 ± 0.8 | +5.8 ± 0.8 |
| methylthio | 91.4 ± 0.5 | +7.1 ± 0.5 |
| cyclopropyl | 91.5 ± 0.6 | +11.9 ± 0.6 |
| phenyl | 92.0 ± 0.8 | +10.1 ± 0.8 |
| tert-butyl | 92.0 ± 0.7 | +12.0 ± 0.6 |
| 4-chlorophenyl | 92.0 ± 0.8 | +10.3 ± 0.8 |
| 2-thienyl | 92.7 ± 0.7 | +9.2 ± 0.7 |
| fluoro | 92.7 ± 0.4 | +12.3 ± 0.4 |
| 4-(trifluoromethyl)phenyl | 92.8 ± 1.1 | +11.5 ± 1.1 |
| cyclobutyl | 92.8 ± 0.6 | +14.6 ± 0.6 |
| 2-hydroxyethyl | 93.0 ± 0.6 | +14.2 ± 0.6 |
| ethyl | 93.5 ± 0.5 | +13.7 ± 0.5 |
| bromo | 94.6 ± 0.4 | +14.4 ± 0.4 |
| carbamoyl | 94.6 ± 0.6 | +19.5 ± 0.6 |
| chloro | 94.8 ± 0.5 | +13.7 ± 0.4 |
| allyl | 95.5 ± 0.6 | +16.6 ± 0.6 |
| trifluoromethoxy | 95.5 ± 0.7 | +9.9 ± 0.7 |
| propynyl | 95.7 ± 0.6 | +13.6 ± 0.6 |
| propargyl | 96.3 ± 0.6 | +17.8 ± 0.6 |
| methylsulfinyl | 96.6 ± 0.6 | +24.8 ± 0.6 |